Computed reactions, easiest found (electronic energies, gas phase; products apart; closed-shell steps only)

{"reactant": "N#CN=C=NC1=C=CC=CC1", "reactions_kcal_mol": [{"product": "N#C/N=C1/CC=CC=C1C#N", "reaction_energy": -62.7, "barrier": 31.2, "error": 0.8, "type": "[1,5] shift of a group"}, {"product": "N#CN=C=Nc1ccccc1", "reaction_energy": -75.7, "barrier": 38.4, "error": 0.8}, {"product": "C1=NC2=CC=CCC23N=C3N=1", "reaction_energy": 19.6, "barrier": 45.7, "error": 0.9}, {"product": "C=CC1=N/C(=N/C#N)C2C=C12", "reaction_energy": 7.5, "barrier": 128.7, "error": 0.8}]}

{"reactant": "C[C@]1([C@@H](F)CF)CS1", "reactions_kcal_mol": [{"product": "C/C(=C/S)C(F)CF", "reaction_energy": 3.8, "barrier": 59.4, "error": 2.1}, {"product": "C=C(CS)C(F)CF", "reaction_energy": 6.3, "barrier": 62.1, "error": 0.6}, {"product": "CC1(/C=C/F)CS1.F", "reaction_energy": 14.0, "barrier": 66.0, "error": 0.6, "type": "loss of hydrogen fluoride"}, {"product": "C/C(CS)=C(/F)CF", "reaction_energy": 4.7, "barrier": 66.6, "error": 0.6}, {"product": "C=C(F)C1(C)CS1.F", "reaction_energy": 11.6, "barrier": 70.9, "error": 0.6, "type": "loss of hydrogen fluoride"}]}